Calculated reaction path (electronic energies, gas phase; from a machine-learned potential, ±0.03 eV)

C=C(O)/C(C=N)=C(/C)S → CC(=S)/C(C=N)=C(\C)O ([1,5] hydrogen shift)

Start (Å)
C -0.135 -1.394 -1.902
C 0.028 -1.306 -0.580
O 0.368 -2.350 0.227
C -0.139 -0.051 0.189
C -1.337 0.046 1.022
N -2.241 -0.857 0.985
C 0.765 0.955 0.161
C 0.608 2.239 0.941
S 2.262 0.941 -0.742
H -0.421 -0.521 -2.465
H -0.010 -2.333 -2.426
H 0.291 -3.165 -0.276
H -1.414 0.920 1.669
H -2.992 -0.623 1.630
H 1.372 2.957 0.657
H -0.362 2.694 0.755
H 0.706 2.055 2.011
H 2.117 -0.268 -1.300

Saddle point (Å), 0.83 eV above the start
C 0.552 -1.335 -1.816
C -0.034 -1.268 -0.551
O -0.193 -2.366 0.194
C -0.246 -0.029 0.139
C -1.307 0.040 1.151
N -2.355 -0.689 1.062
C 0.654 1.025 -0.012
C 0.559 2.210 0.926
S 1.944 1.112 -1.126
H 0.153 -0.670 -2.571
H 0.857 -2.313 -2.175
H -0.105 -3.141 -0.369
H -1.174 0.761 1.955
H -2.976 -0.497 1.845
H 1.344 2.925 0.703
H -0.403 2.707 0.810
H 0.656 1.899 1.965
H 1.545 -0.433 -1.575

Product (Å), -0.28 eV from the start
C 1.393 -1.460 -1.138
C 0.118 -1.239 -0.396
O -0.562 -2.382 -0.096
C -0.409 -0.060 0.010
C -1.661 -0.077 0.775
N -2.303 0.994 1.056
C 0.228 1.237 -0.314
C 0.485 2.165 0.836
S 0.615 1.647 -1.844
H 1.181 -1.715 -2.176
H 1.934 -2.293 -0.682
H -0.029 -3.137 -0.357
H -2.016 -1.065 1.059
H -3.148 0.764 1.573
H 1.060 3.025 0.506
H -0.469 2.485 1.250
H 1.022 1.635 1.625
H 2.029 -0.583 -1.131

Changing bonds at start, saddle and product (Å; atoms numbered as listed): S9–H18 1.34, 1.66, 2.74; C1–H18 2.59, 1.36, 1.08